Calculated reactions, lowest barriers found (gas phase, electronic energies; relative to separate molecules; closed-shell steps only; from a machine-learned potential)

reactant: C#CCOC(C)=O.C=C/C=C\OC
product: CO/C=C\C(C)C=C=COC(C)=O
barrier: 37.0 ± 0.6 kcal/mol
reaction energy: -22.5 ± 0.5 kcal/mol


reactant: C=C/C=C/OC.COC(=O)CCCl
product: CO[C@H]1C=CCO[C@@]1(CCCl)OC
barrier: 45.3 ± 0.9 kcal/mol
reaction energy: 0.9 ± 0.9 kcal/mol

reactant: C=C/C=C/OC.COC(=O)CCCl
product: C=CC(COC)O/C(=C\CCl)OC
barrier: 53.8 ± 0.9 kcal/mol
reaction energy: 18.2 ± 0.9 kcal/mol

reactant: C=C/C=C/OC.COC(=O)CCCl
product: C/C=C/[C@H](OC)[C@@H](Cl)CC(=O)OC
barrier: 57.9 ± 2.2 kcal/mol
reaction energy: -19.6 ± 0.9 kcal/mol


reactant: C=CC(=C)OC.COCCOC(C)=O
product: COCCOC1(C)CC=C(OC)CO1
barrier: 45.2 ± 0.6 kcal/mol
reaction energy: -1.3 ± 0.6 kcal/mol

reactant: C=CC(=C)OC.COCCOC(C)=O
product: C=CC(C)(OC)OC(=C)OCCOC
barrier: 46.6 ± 0.6 kcal/mol
reaction energy: 15.3 ± 0.6 kcal/mol


reactant: C=CC(=C)OC.COC(=O)COC(C)=O
product: C=CC(CO/C(=C/OC(C)=O)OC)OC
barrier: 64.5 ± 0.6 kcal/mol
reaction energy: 24.9 ± 0.6 kcal/mol


reactant: C=CC(=C)OC.CC(=O)OCC1CO1
product: C=C(CCOC(=C)OCC1CO1)OC
barrier: 54.4 ± 0.6 kcal/mol
reaction energy: 15.5 ± 0.6 kcal/mol


reactant: C=CC(=C)OC.COC(C)=O
product: C=CC(C)(OC)OC(=C)OC
barrier: 44.8 ± 0.4 kcal/mol
reaction energy: 19.1 ± 0.5 kcal/mol

reactant: C=CC(=C)OC.COC(C)=O
product: COC1=CCC(C)(OC)OC1
barrier: 46.0 ± 0.4 kcal/mol
reaction energy: -6.1 ± 0.5 kcal/mol

reactant: C=CC(=C)OC.COC(C)=O
product: COC/C=C(\CC(C)=O)OC
barrier: 56.1 ± 0.4 kcal/mol
reaction energy: 0.2 ± 0.5 kcal/mol

reactant: C=CC(=C)OC.COC(C)=O
product: C=C(OC)C(CC)OC(C)=O
barrier: 84.2 ± 0.4 kcal/mol
reaction energy: -24.2 ± 0.4 kcal/mol


reactant: C=CC(=C)OC.COC(=O)CCF
product: C=CC(C)(OC)O/C(=C\CF)OC
barrier: 40.8 ± 0.9 kcal/mol
reaction energy: 13.8 ± 0.9 kcal/mol


reactant: C=CC(=C)OC.COCCC(=O)OC
product: C=C(CCO/C(=C/COC)OC)OC
barrier: 52.4 ± 0.6 kcal/mol
reaction energy: 14.3 ± 0.6 kcal/mol